Isomers by computed energy, kJ/mol (gas phase, no zero-point energy; best shapes found; from a machine-learned potential)

isomer,energy
O=C1C=C([SiH2]F)CCS1,0
O=C=C=C(CCS)[SiH2]F,187 ± 3
OC1=C=C([SiH2]F)CCS1,197 ± 3

isomer,energy
C=C(F)C(C)=C1CC1,0
CC1=C(F)CC12CC2,4 ± 2
CCC1=CC(F)=C1C,111 ± 2

isomer,energy
C/N=C(\C)C1=C(NN)CC1,0
CN/C(C)=C1/CC=C1NN,38 ± 3
C=CC(=C=C(C)NC)NN,67 ± 3
CNC(C)C1=CC=C1NN,185 ± 3

isomer,energy
CC=C=S,0
C#CSC,67 ± 1
CC1=CS1,108 ± 1

isomer,energy
C=C1CC(N)C(=S)/C1=C(\C)Cl,0
C=C1C[NH+]=CC([S-])=C1C(C)Cl,49 ± 9
C[C@H](Cl)C1=C2CN[C@H](C2)C1=S,184 ± 3

isomer,energy
O[C@H]1C[C@@H](Cl)N=C1Br,0
C/C(O)=C(Br)\N=C\Cl,26 ± 2
C=C(O)/C(Br)=N\CCl,79 ± 2

isomer,energy
C=C=C(Br)C(=C)C,0
C=C(C)C#CCBr,1 ± 2
CC(C)=C=C=CBr,32 ± 2

isomer,energy
CC1=C(C)SC(C(F)=S)C1,0
CC1=C(C)SC(=S)C(F)C1,5 ± 3
CC1=C(C)S[C@]2(F)S[C@@H]2C1,40 ± 3
CC(=S)[C@@]1(C)C[C@H]1C(F)=S,96 ± 3
CC1=C(C)[S+]=C(F)C([S-])C1,231 ± 9

isomer,energy
FC#C/C(=C\C1=CCC1)CBr,0
F/C=C1C(CBr)=C\1C1=CCC1,35 ± 3
FC#CC(=C=C1CCC1)CBr,66 ± 3
FC#C/C(CBr)=C1\CC12CC2,111 ± 3

isomer,energy
C[SiH]1CCS1,0
C=CS[SiH2]C,60 ± 2
C[SiH2]CC=S,103 ± 2
C[SiH2]/C=C\S,117 ± 2
C[Si@H]1C[C@@H]1S,155 ± 2